[1,4] hydrogen shift, calculated reaction energy and barrier (gas phase, no zero-point energy; closed-shell steps only)

reaction energy, barrier in kJ/mol
- CN/C=C(\NC)C(C)O → C/N=C/[C-]([NH2+]C)C(C)O: 124 ± 3, 149 ± 3
- NCS/C=N\C(S)=C\NC=O → NCSC/N=C([S-])/C=[NH+]/C=O: 79 ± 3, 187 ± 9
- C=C1CC(CC)N1N → CCC1CC(C)=[N+]1[NH-]: 37 ± 2, 201 ± 2
- C#CN(N)CC(Cl)CC → C=[C-][N+](=N)CC(Cl)CC: 48 ± 3, 249 ± 3
- C#CN1COC(C)(Cl)OC1 → C=[C-][N+]1=COC(C)(Cl)OC1: 128 ± 3, 255 ± 3
- N=C1CC(Cl)[SiH2]C1=O → [NH2+]=C1CC(Cl)[SiH]=C1[O-]: 85 ± 3, 264 ± 3